Calculated reactions, lowest barriers found (electronic energies, gas phase; products apart; closed-shell steps only)

Reactions of C=CC(F)NO[SiH3]

| product | barrier (kcal/mol) | reaction energy (kcal/mol) | kind |
|---|---|---|---|
| C=C/C=N\O[SiH3].F | 43.9 ± 0.5 | 1.4 ± 0.5 | loss of hydrogen fluoride |
| C=C/C=N/O[SiH3].F | 47.3 ± 0.5 | 0.8 ± 0.5 | loss of hydrogen fluoride |
| C=CC(F)N[SiH2]O | 51.7 ± 0.5 | -72.0 ± 0.5 |  |
| C[C@H]1[SiH2]ON[C@@H]1F | 57.0 ± 0.6 | -22.7 ± 0.5 |  |
| C=C/N=C\F.O[SiH3] | 59.3 ± 0.5 | -24.1 ± 0.5 |  |
| C=C=CNO[SiH3].F | 60.1 ± 0.5 | 29.9 ± 0.5 | loss of hydrogen fluoride |
| C=CC(=N)F.O[SiH3] | 61.2 ± 0.5 | -33.6 ± 0.5 |  |
| C=C.F/C=N/O[SiH3] | 68.8 ± 0.5 | 19.8 ± 0.5 | loss of ethylene |

* * *

Reactions of C=C(C)BN(C)CN

| product | barrier (kcal/mol) | reaction energy (kcal/mol) | kind |
|---|---|---|---|
| CN1BC(C)(C)NC1 | 58.4 ± 0.6 | -10.4 ± 0.6 |  |
| CC1CB1N(C)CN | 68.4 ± 0.6 | 13.5 ± 0.6 |  |
| C=C(C)BNC.C=N | 76.6 ± 0.6 | 18.7 ± 0.6 |  |
| CC1BN(C)CNC1 | 97.2 ± 0.6 | -12.6 ± 0.6 |  |

* * *

Reactions of CNC1=CCSN=C1Br

| product | barrier (kcal/mol) | reaction energy (kcal/mol) | kind |
|---|---|---|---|
| C=C/C(NC)=C(/Br)N=S | 38.7 ± 2.1 | 23.4 ± 2.1 | ring opening |
| CNC1=C[CH-][S+]=NC1Br | 48.6 ± 0.6 | 15.3 ± 0.6 | hydrogen shift |
| CNC1=C(Br)NSC=C1 | 55.5 ± 0.6 | 8.3 ± 0.6 | [1,5] hydrogen shift |
| C/N=C1/CCSN=C1Br | 63.2 ± 0.7 | 2.1 ± 0.6 | [1,3] hydrogen shift |
| Br.CN/C(C#N)=C/C=S | 71.9 ± 2.2 | 7.0 ± 0.7 | loss of hydrogen bromide |

* * *

Reactions of C#CN(C)P(N)CO

| product | barrier (kcal/mol) | reaction energy (kcal/mol) | kind |
|---|---|---|---|
| C=C=NC.N=PCO | 34.5 ± 0.6 | 21.8 ± 0.6 |  |
| C=C1OCP(N)N1C | 39.0 ± 0.6 | -36.5 ± 0.6 |  |
| C#CNC.N=PCO | 49.2 ± 0.6 | 37.7 ± 0.6 |  |
| CN=C=CP(N)CO | 56.7 ± 0.6 | -8.8 ± 0.6 | [1,3] shift of a group |

* * *

Reactions of CC(N)(F)O/C=C/N

| product | barrier (kcal/mol) | reaction energy (kcal/mol) | kind |
|---|---|---|---|
| CC(=N)O/C=C/N.F | 33.0 ± 0.6 | 10.7 ± 0.6 | loss of hydrogen fluoride |
| C=C(N)O/C=C/N.F | 36.1 ± 0.6 | 24.8 ± 0.6 | loss of hydrogen fluoride |
| CC(=N)F.NCC=O | 43.0 ± 0.6 | 7.5 ± 0.6 |  |
| C=C(N)F.NCC=O | 52.9 ± 0.6 | 19.1 ± 0.6 |  |
| CC(=N)F.N/C=C/O | 56.1 ± 0.6 | 16.8 ± 0.6 |  |
| C.N=C(F)O/C=C/N | 102.8 ± 0.6 | 18.1 ± 0.6 | loss of methane |

* * *

Reactions of S=C(N(Br)C#CCl)N1C=CC1

| product | barrier (kcal/mol) | reaction energy (kcal/mol) | kind |
|---|---|---|---|
| [S-]/C(=N\C#CCl)[N+]1=CC(Br)C1 | 24.3 ± 2.1 | -18.2 ± 0.8 | [1,5] shift of a group |
| C=C/C=N/C(=S)N(Br)C#CCl | 28.5 ± 0.8 | -15.2 ± 0.8 | ring opening |
| S=C(Br)N=C=C(Cl)C1C=NC1 | 55.6 ± 2.1 | -36.3 ± 0.8 |  |